Lowest calculated barriers found (gas phase, no zero-point energy; products apart; closed-shell steps only; machine-learned potential)

Start: CCC#C[C-]1C2=C(CC)[S+]21

| product | barrier (kcal/mol) | reaction energy (kcal/mol) |
|---|---|---|
| CCC#CC#CC(=S)CC | 3.4 ± 2.1 | -69.7 ± 0.7 |
| CCC#CC(=S)C#CCC | 9.1 ± 2.1 | -64.6 ± 0.7 |

Start: C=C(COC)C/C(C)=C\ON

| product | barrier (kcal/mol) | reaction energy (kcal/mol) |
|---|---|---|
| C=C(COC)CC(C)=C=O.N | 78.5 ± 0.8 | -29.3 ± 0.8 |

Start: ON1SN2CC12

| product | barrier (kcal/mol) | reaction energy (kcal/mol) |
|---|---|---|
| O/N=C/CN=S | 18.7 ± 0.4 | -21.9 ± 2.0 |
| CC(N=O)N=S | 35.7 ± 0.4 | -9.5 ± 2.0 |
| OC1CN=S=N1 | 47.8 ± 2.1 | -65.5 ± 0.4 |

Start: C=C1CC1(N)N=C=O

| product | barrier (kcal/mol) | reaction energy (kcal/mol) |
|---|---|---|
| C=C1CC(=O)N=C1N | 24.0 ± 0.6 | -45.0 ± 0.6 |
| C=C1CC1=N.N#CO | 39.7 ± 0.6 | 48.2 ± 0.6 |
| N#COCC1=C(N)C1 | 42.5 ± 0.6 | 31.6 ± 0.6 |
| C=C1C=C1N.N#CO | 52.2 ± 0.6 | 50.2 ± 0.6 |

Start: C/N=C1\C[C@@H](C)[C@](F)(Br)C1=O

| product | barrier (kcal/mol) | reaction energy (kcal/mol) |
|---|---|---|
| C=CCC(=N\C)/C(O)=C(/F)Br | 73.5 ± 0.8 | 28.6 ± 0.8 |
| C=CC(F)(Br)C(=O)C(=C)NC | 74.8 ± 0.8 | 17.6 ± 0.8 |
| C=NC1=C(O)[C@@](F)(Br)[C@H](C)C1 | 77.7 ± 2.2 | 0.1 ± 0.8 |
| C/N=C(/C=O)C/C(C)=C(\F)Br | 81.7 ± 0.8 | 17.1 ± 0.8 |

Start: NC(=O)CC1OCC1=O

| product | barrier (kcal/mol) | reaction energy (kcal/mol) |
|---|---|---|
| N=C(O)CC1OCC1=O | 46.4 ± 0.6 | 11.5 ± 0.6 |
| C=C=O.NC(=O)CC=O | 53.2 ± 2.1 | 5.0 ± 0.6 |
| C=O.NC(=O)CC=C=O | 53.3 ± 2.1 | 14.1 ± 0.6 |
| NC(=O)/C=C/C(=O)CO | 57.8 ± 0.6 | -13.0 ± 0.6 |
| N/C(O)=C\C1OCC1=O | 62.0 ± 0.6 | 21.2 ± 0.6 |
| NC(=O)C[C@@H]1O[C@@H]2O[C@@H]21 | 62.4 ± 0.6 | 24.7 ± 0.6 |
| O=C1C[C@@H]2OC[C@@]2(O)N1 | 72.0 ± 0.6 | 29.5 ± 0.6 |
| NC(=O)CC1OC=C1O | 81.8 ± 0.6 | 17.6 ± 0.6 |
| CC1OCC1=O.N=C=O | 85.7 ± 0.6 | 14.8 ± 0.6 |

Start: O=N/C=C(\O)OC#CNS

| product | barrier (kcal/mol) | reaction energy (kcal/mol) |
|---|---|---|
| O=[NH+]/C=C(\[O-])OC#CNS | 6.9 ± 0.7 | -20.4 ± 0.7 |
| O=C=CN=O.O=C=CNS | 29.8 ± 0.7 | -14.4 ± 0.7 |

Start: C=C=C(F)C/C=C/C

| product | barrier (kcal/mol) | reaction energy (kcal/mol) |
|---|---|---|
| C=CC(C)CC#CF | 42.3 ± 0.6 | 16.4 ± 0.6 |
| C#C[C@@]1(F)C[C@H]1CC | 48.1 ± 0.6 | 7.3 ± 0.6 |
| C[C@@H]1CC2=C(F)C[C@H]21 | 55.4 ± 2.1 | 17.7 ± 0.6 |
| C=C[C@@H]1C[C@]1(F)C=C | 55.5 ± 0.6 | -6.1 ± 0.6 |